Addition: 15 computed examples (electronic energies, gas phase; relative to separate molecules; closed-shell steps only; ±3 kJ/mol)

(barrier, reaction energy; kJ/mol)
- C=CC1CC1=O.C=CCSP → C=CCSPCCC1CC1=O: 260, -117
- N=C1CCC1F.NNC(=O)O → NN(C(=O)O)[C@@]1(N)CC[C@@H]1F: 148, -80
- C=CC(Br)CO.CCC(S)CS → CC[C@@H](CS)SCC[C@@H](Br)CO: 210, -101
- C=C(F)CC=O.O=C1CSNS1 → O=C/C=C(\F)COC1CSNS1: 225, 2
- CC1(O)C=NO1.OC/C=N/O → C[C@@]1(O[C@H](CO)NO)C=NO1: 184, -24
- C/C(Br)=C/CO.C/C=C/C=S → C=C(Br)C(CO)SC/C=C/C: 101, -58
- C/C(=C\Br)ON.N#C/C(Br)=C\F → C=C(ON)C(Br)C(=N)/C(Br)=C\F: 143, -38
- C=CC1CC1=O.C=CCSP → CC(C/C=C1\CC1=O)CSP: 158, -80
- C#CC1COC1.CC1=C[SiH]1O → C=C(C1COC1)[C@@H]1C(=C)[Si@H]1O: 149, -125
- O=C1CS1.O=CCNCO → OCNCC(O)OC1=CS1: 198, 116
- C/C(Br)=C/CO.C/C=C/C=S → CC(/C=C\S)C/C(Br)=C/CO: 188, -69
- O=C/N=C\CCl.SC#CC#CBr → O=CNC(CCl)C(=C=S)C#CBr: 22, -187
- ClC1C=CC1.N#CNOCO → N=C(NOCO)[C@@H]1C=C[C@@H]1Cl: 160, -102
- O=C1CS1.O=CCNCO → O=CCNCOC1(O)CS1: 162, -32
- C#CC1COC1.CC1=C[SiH]1O → C=C(O[SiH]1C=C1C)C1COC1: 224, -126